Computed activation energies (gas phase, electronic energies; relative to separate molecules; closed-shell steps only)

**CC(C)C=N.CCSC(F)=S**
  CCSC(=S)CC(C)C=N.F   barrier 78 ± 1 kcal/mol
  CCS/N=C\C(C)C.FC=S   barrier 81 ± 2 kcal/mol

* * *

**CC1=CO[C@@]2(C)[C@@H](S1)N2O**
  CC1=COC(C)(/C=N/O)S1   barrier 30 ± 1 kcal/mol
  CC1=COC(C)([N-]O)C=[S+]1   barrier 36 ± 2 kcal/mol
  CC1=[S+][CH-]C(C)(N=O)OC1   barrier 47 ± 1 kcal/mol
  C[C-]1[O+]=C[C@H](C)S[C@H]1N=O   barrier 56 ± 1 kcal/mol
  C[C@@]12N[C@@H]1S[C@]1(C)O[C@@H]1O2   barrier 57 ± 2 kcal/mol
  CC1=COC2(C)N=C2S1.O   barrier 64 ± 1 kcal/mol
  CC1=COC(C)(N=O)CS1   barrier 75 ± 1 kcal/mol

* * *

**CC1=C([C]O)C1O**
  CC#C/C(O)=C/O   barrier 18 ± 1 kcal/mol
  CC1=C2[C@@H](O)[C@]12O   barrier 26 ± 1 kcal/mol

* * *

**COOCC(N)=O**
  COOCC(=N)O   barrier 47 ± 1 kcal/mol
  NC(=O)COCO   barrier 66 ± 1 kcal/mol
  COOC.N=C=O   barrier 89 ± 1 kcal/mol